Computed reactions and their energies (electronic energies, gas phase; relative to separate molecules; products apart, ions in contact; from a machine-learned potential, ±3 kJ/mol)

reactant: C[C@@H:2](NN)[C@H](CCF)[BH2:1]
product: C/[C:2](=[NH+]\N)C(CCF)[BH3-:1]
bonds: broken C2–H3; formed B1–H3
reaction energy: +42 kJ/mol

reactant: C[C@@H](NN)[C@@H:2]([BH2:1])[CH2:3][CH2:4][F:5]
product: CC(NN)/[CH:2]=[CH:3]/[CH3:4].[BH2:1][F:5]
bonds: broken B1–C2, C3–H6, C4–F5; formed B1–F5, C4–H6
reaction energy: -89 kJ/mol


reactant: NC1C[CH:1]=N[CH2:2]1.[SiH3]/[CH:3]=[CH:4]\CS
product: N[C@H]1C[C@H:1]([C@H:4](CS)[CH2:3][SiH3])N=[CH:2]1
bonds: broken C2–H5; formed C1–C4, H5–C3
reaction energy: -108 kJ/mol


reactant: C1=C2OCS[C:2]2([Br:1])[O:3][CH2:4]N1
product: C(/[NH+]=[CH2:4])=C1\OCS[C:2]1=[O:3].[Br-:1]
bonds: broken Br1–C2, O3–C4
reaction energy: +57 kJ/mol

reactant: C1=C2OCS[C:2]2([Br:1])[O:3][CH2:4][NH:5]1
product: C(=C1\OCS[C:2]1=[O:3])/[N:5]=[CH2:4].[BrH:1]
bonds: broken Br1–C2, O3–C4, N5–H6; formed Br1–H6
reaction energy: +48 kJ/mol

reactant: Br[C:1]12SCOC1=C[NH:4][CH2:3][O:2]2
product: Br[C:1]1=C(C=[NH:4])OCS1.[O:2]=[CH2:3]
bonds: broken C1–O2, C3–N4
reaction energy: +114 kJ/mol

reactant: C1=C2OCS[C:2]2([Br:1])O[CH2:3][NH:4]1
product: C(C1=[C:2](O[CH2:3][Br:1])SCO1)=[NH:4]
bonds: broken Br1–C2, C3–N4; formed Br1–C3
reaction energy: +64 kJ/mol

reactant: Br[C:1]12OC[NH:2]C=C1OC[S:3]2
product: Br[C:1]1=C(OC[SH:3])C=[N:2]CO1
bonds: broken C1–S3, N2–H4; formed S3–H4
reaction energy: +61 kJ/mol

reactant: Br[C:1]12OCN[CH:2]=C1O[CH2:3][S:4]2
product: Br[C:1]1=C(O[CH:3]=[S:4])[CH2:2]NCO1
bonds: broken C1–S4, C3–H5; formed C2–H5
reaction energy: +33 kJ/mol